Computed barriers and reaction energies (gas phase, no zero-point energy; reactants and products apart; ±0.9 kcal/mol)

C=[N+:2]([CH3:3])[O-:4].CN(C)C1C[NH:1]1>>C=[N:2][OH:4].CN(C)C1C[N:1]1[CH3:3]
broken N1-H5, N2-C3; formed N1-C3, H5-O4
reaction energy -5.8 kcal/mol; Ea = 54.0 kcal/mol

Clc1ccc(C2CN2)[cH:1][cH:2]1.c1c[cH:4][nH][cH:3]1>>ClC1=CC=C([C@@H]2CN2)[C@@H:1]2[C@H:2]1[C@@H:4]1C=C[C@H:3]2N1
formed C1-C3, C2-C4
reaction energy 25.9 kcal/mol; Ea = 42.1 kcal/mol